Easiest reactions found, calculated (gas phase, electronic energies; relative to separate molecules; from a machine-learned potential, ±4 kJ/mol)

product, barrier, reaction energy (kJ/mol)

C=COC(=C=O)/C(F)=C/C
CC(CC=O)C(F)=C=C=O	169	-74  ([3,3] sigmatropic shift)
C=COC1=C(O)C1(F)C=C	277	133

C#CPCC12N=S1N2.C/C(=C/S)CN
C#CPCC12N=S1N2C(S)C(C)CN	199	-84  (addition)
C#CPCC12N=S1N2C(C)(CN)CS	217	-91  (addition)